Computed reactions, easiest found (gas phase, no zero-point energy; products apart)

Reactant: CCOC(=S)CC=O
Product: C=C.O=CCC(=O)S
Reaction energy: 72 ± 2 kJ/mol
Barrier: 190 ± 2 kJ/mol

Reactant: CCOC(=S)CC=O
Product: CCO/C(S)=C/C=O
Reaction energy: 26 ± 2 kJ/mol
Barrier: 228 ± 2 kJ/mol

Reactant: CCOC(=S)CC=O
Product: CCOC(=S)/C=C/O
Reaction energy: 10 ± 2 kJ/mol
Barrier: 253 ± 2 kJ/mol

Reactant: CCOC(=S)CC=O
Product: CCOC1=CC(O)S1
Reaction energy: 82 ± 2 kJ/mol
Barrier: 268 ± 3 kJ/mol

Reactant: CCOC(=S)CC=O
Product: C=C.O=CCC(O)=S
Reaction energy: 81 ± 2 kJ/mol
Barrier: 281 ± 2 kJ/mol

Reactant: CCOC(=S)CC=O
Product: CC=O.O=CCC=S
Reaction energy: 99 ± 2 kJ/mol
Barrier: 303 ± 2 kJ/mol

Reactant: CCOC(=S)CC=O
Product: C[C@@H]1OC(=S)C[C@H]1O
Reaction energy: -39 ± 2 kJ/mol
Barrier: 356 ± 2 kJ/mol

Reactant: NCOC(=S)CC(F)F
Product: C=N.O=C(S)CC(F)F
Reaction energy: 75 ± 3 kJ/mol
Barrier: 87 ± 3 kJ/mol

Reactant: NCOC(=S)CC(F)F
Product: NCSC(=O)CC(F)F
Reaction energy: -36 ± 3 kJ/mol
Barrier: 127 ± 3 kJ/mol

Reactant: NCOC(=S)CC(F)F
Product: FC(F)CC=S.NC=O
Reaction energy: 39 ± 3 kJ/mol
Barrier: 253 ± 3 kJ/mol

Reactant: NCOC(=S)CC(F)F
Product: NCO/C(S)=C/C(F)F
Reaction energy: 70 ± 3 kJ/mol
Barrier: 270 ± 3 kJ/mol

Reactant: NCOC(=S)CC(F)F
Product: F.NCOC(=S)/C=C/F
Reaction energy: 83 ± 3 kJ/mol
Barrier: 275 ± 3 kJ/mol

Reactant: CP(C)CC(=S)OCCl
Product: CP(C)CC(=O)SCCl
Reaction energy: -50 ± 3 kJ/mol
Barrier: 215 ± 3 kJ/mol

Reactant: CP(C)CC(=S)OCCl
Product: C=O.CP(C)CC(=S)Cl
Reaction energy: 94 ± 3 kJ/mol
Barrier: 244 ± 3 kJ/mol

Reactant: CP(C)CC(=S)OCCl
Product: CP(C)/C=C(\S)OCCl
Reaction energy: 53 ± 3 kJ/mol
Barrier: 260 ± 3 kJ/mol

Reactant: CP(C)CC(=S)OCCl
Product: C=C=S.CP(C)OCCl
Reaction energy: 95 ± 3 kJ/mol
Barrier: 290 ± 3 kJ/mol

Reactant: CP(C)CC(=S)OCCl
Product: CP(C)CC=S.O=CCl
Reaction energy: 63 ± 3 kJ/mol
Barrier: 314 ± 3 kJ/mol

Reactant: C#CCC(=S)OCC=O
Product: C#C/C=C1\OCC(O)S1
Reaction energy: -18 ± 3 kJ/mol
Barrier: 176 ± 3 kJ/mol

Reactant: C#CCC(=S)OCC=O
Product: OC1C=C=CC(=S)OC1
Reaction energy: 22 ± 3 kJ/mol
Barrier: 211 ± 3 kJ/mol

Reactant: C#CCC(=S)OCC=O
Product: O=CCOc1cccs1
Reaction energy: -147 ± 3 kJ/mol
Barrier: 227 ± 3 kJ/mol

Reactant: C#CCC(=S)OCC=O
Product: O=CCOC1C=C=CS1
Reaction energy: 166 ± 9 kJ/mol
Barrier: 262 ± 3 kJ/mol

Reactant: C#CCC(=S)OCC=O
Product: C#C/C=C1\OCCOS1
Reaction energy: 77 ± 3 kJ/mol
Barrier: 312 ± 3 kJ/mol

Reactant: C#CCC(=S)OCC=O
Product: C#C/C=C1/OCCOS1
Reaction energy: 78 ± 3 kJ/mol
Barrier: 316 ± 3 kJ/mol